Computed reactions, easiest found (electronic energies, gas phase; products apart; closed-shell steps only; machine-learned potential)

# CC/C(C)=C(/O)[SiH2]C

| product | barrier (kcal/mol) | reaction energy (kcal/mol) |
|---|---|---|
| CCC(C)C(=O)[SiH2]C | 66.2 ± 0.6 | -5.0 ± 0.6 |


# C=CN(C=S)C(C)(Br)CO

| product | barrier (kcal/mol) | reaction energy (kcal/mol) |
|---|---|---|
| Br.C=CN(C=S)C(=C)CO | 28.8 ± 0.7 | 19.5 ± 0.7 |
| C[C@@H]1OC[C@](C)(Br)N1C=S | 54.8 ± 0.8 | -19.9 ± 0.7 |
| C/C(Br)=C/O.C=C/N=C\S | 57.6 ± 0.7 | 19.8 ± 0.7 |
| C/C=N/C=S.C=C(Br)CO | 58.4 ± 0.7 | 26.3 ± 0.7 |
| C/C(Br)=C/O.C/C=N/C=S | 58.9 ± 0.7 | 18.4 ± 0.7 |
| C=CNC(C)(Br)COC=S | 60.4 ± 0.7 | -0.8 ± 0.7 |
| C/C(Br)=C/O.C/C=N\C=S | 68.4 ± 0.7 | 16.4 ± 0.7 |


# C[C@@H](C=N)[C@H]1CCN1C

| product | barrier (kcal/mol) | reaction energy (kcal/mol) |
|---|---|---|
| C=CC(C)C=N.C=NC | 64.8 ± 2.1 | 16.8 ± 0.6 |


# C=C[C@@H](C)[C@H](C)N(C)CC

| product | barrier (kcal/mol) | reaction energy (kcal/mol) |
|---|---|---|
| C/C=C/C.C=CN(C)CC | 55.6 ± 0.7 | 14.5 ± 0.7 |
| C=C.C=C[C@@H](C)[C@H](C)NC | 66.1 ± 0.7 | 19.5 ± 0.7 |
| CCN(C)[C@@H](C)[C@@H]1C[C@@H]1C | 84.0 ± 2.1 | 4.7 ± 0.7 |